Easiest reactions found, calculated (gas phase, electronic energies; reactants and products apart; closed-shell steps only; from a machine-learned potential)

reaction, reaction energy, barrier (kcal/mol)
CCC[C@]1(Br)[C@@H](Cl)[C@H]1F>>CCC/C(=C/Cl)C(F)Br  -15.7 ± 0.6  47.0 ± 2.1
CCC[C@]1(Br)[C@@H](Cl)[C@H]1F>>CCCC(F)(Br)/C=C\Cl  -15.7 ± 0.6  56.1 ± 2.1
CCC[C@]1(Br)[C@@H](Cl)[C@H]1F>>CCC/C(Br)=C(/Cl)CF  -13.5 ± 0.6  69.4 ± 0.6
CCC[C@]1(Br)[C@@H](Cl)[C@H]1F>>Br.CC/C=C1/[C@H](F)[C@@H]1Cl  +26.7 ± 0.7  71.2 ± 0.6
CCC[C@]1(Br)[C@@H](Cl)[C@H]1F>>Br.CC/C=C1\[C@H](F)[C@@H]1Cl  +26.6 ± 0.6  71.4 ± 0.6
NCC=C=S.O=NC1C=CO1>>NC/C=C(/[S-])[C@H]1C=[O+][C@@H]1N=O  +15.0 ± 2.1  24.7 ± 0.8
NCC=C=S.O=NC1C=CO1>>NCC#CS[C@H]1CO[C@@H]1N=O  -16.4 ± 0.8  30.2 ± 0.8
NCC=C=S.O=NC1C=CO1>>N/C=C/C(=S)[C@H]1C[C@@H](N=O)O1  -52.1 ± 0.8  34.1 ± 0.8
NCC=C=S.O=NC1C=CO1>>NCCC(=S)C1C=C(N=O)O1  -31.1 ± 2.1  35.5 ± 0.9
NCC=C=S.O=NC1C=CO1>>N/C=C/C(=S)[C@H]1C[C@H](N=O)O1  -52.2 ± 0.8  35.8 ± 0.8
NCC=C=S.O=NC1C=CO1>>NCC(C=S)O/N=C1\C=CO1  -32.2 ± 0.8  37.4 ± 0.8
CC(=N)[C@H](N)[C@H](C)O>>C[C@H](O)[C@H]1N[C@]1(C)N  +19.4 ± 0.6  56.4 ± 0.6
CC(=N)[C@H](N)[C@H](C)O>>C/C(N)=C(\N)C(C)O  +6.1 ± 0.6  62.1 ± 0.6
CC(=N)[C@H](N)[C@H](C)O>>C=CC(N)C(C)=N.O  +19.0 ± 0.6  73.9 ± 0.6
CC(=N)[C@H](N)[C@H](C)O>>CC(=N)CN.CC=O  +18.2 ± 0.6  83.6 ± 0.6
CC(=N)[C@H](N)[C@H](C)O>>C/C=N/[C@H](N)[C@H](C)O  +4.0 ± 0.6  101.9 ± 2.3
CC(=N)[C@H](N)[C@H](C)O>>C.C[C@H](O)[C@@H](N)C#N  +7.7 ± 0.6  104.9 ± 0.6
BrCC1CO1.N=C=C1ONS1>>N[C][C@]1([C@H](Br)[C@@H]2CO2)ONS1  -15.6 ± 0.8  43.0 ± 0.8
B1CN=CCCO1>>C=NC1BOCC1  +0.6 ± 0.5  45.3 ± 0.5
B1CN=CCCO1>>CB1N=CCCO1  -32.2 ± 0.5  63.0 ± 0.5
B1CN=CCCO1>>[C-]#[N+]CBOCC  +9.5 ± 0.5  85.9 ± 0.5
B1CN=CCCO1>>CC1C=NCBO1  -6.7 ± 0.5  91.8 ± 0.5
CCP1CC(C)CS1>>CCPCC(C)C=S  +34.9 ± 0.6  69.7 ± 2.1
CCP1CC(C)CS1>>CC/P=C/C(C)CS  +34.9 ± 0.6  77.3 ± 0.6
CC1(C#N)C=C(Br)C1>>C=C(Br)/C=C(/C)C#N  -8.4 ± 0.6  34.8 ± 0.6
CC1(C#N)C=C(Br)C1>>C=C(Br)/C=C(\C)C#N  -7.6 ± 0.6  36.4 ± 0.6
CC1(C#N)C=C(Br)C1>>N#C[C@]12C[C@H](Br)[C@H]1C2  +4.9 ± 0.6  86.5 ± 0.6
CC1(C#N)C=C(Br)C1>>C#N.CC1=CC(Br)=C1  +62.8 ± 0.6  89.1 ± 0.6
CC1(C#N)C=C(Br)C1>>C.N#CC1=CC(Br)=C1  +56.7 ± 0.6  92.8 ± 2.1
CC1(C#N)C=C(Br)C1>>N=C1CC12C=C(Br)C2  +41.4 ± 0.6  115.5 ± 0.6
N#CC1=CCCC1(N)O>>N.N#CC1=CCCC1=O  +5.6 ± 0.6  41.1 ± 0.6
N#CC1=CCCC1(N)O>>N#CC1=C(N)CC=C1.O  +7.4 ± 0.6  51.5 ± 0.6
N#CC1=CCCC1(N)O>>N#CC1=CCCC1=N.O  +9.3 ± 0.6  52.1 ± 0.6
N#CC1=CCCC1(N)O>>N#CC1=CCC=C1N.O  +10.7 ± 0.6  55.3 ± 0.6
N#CC1=CCCC1(N)O>>N#C/C=C/CCC(=N)O  +4.6 ± 0.6  65.0 ± 0.7
N#CC1=CCCC1(N)O>>CC/C=C(/C#N)C(N)=O  -8.3 ± 0.6  75.2 ± 0.6
N#CC1=CCCC1(N)O>>N#C[C@]12CCC[C@@]1(O)N2  +14.2 ± 0.6  82.4 ± 0.6